Partners for CSC(=O)CO: lowest calculated barriers found (gas phase, no zero-point energy; relative to the pair in contact; products in contact; closed-shell steps only; ±0.6 kcal/mol)

| partner | products | barrier (kcal/mol) | reaction energy (kcal/mol) |
|---|---|---|---|
| methoxymethyl cation | C=O.CO/C(CO)=[S+]\C | 10.3 | -8.9 |
| methanethiolate | CSC([O-])(CO)SC | 8.7 | 3.8 |
| chloride | CCl.O=C([S-])CO | 59.9 | 6.4 |
| dihydrogen phosphate | CS.O=C(CO)OP(=O)([O-])O | 19.0 | 3.2 |
| acetaldehyde enolate | C=CO.CS/C([O-])=C\O | 14.2 | 12.7 |